Computed activation energies (gas phase, no zero-point energy; closed-shell steps only; machine-learned potential, ±0.6 kcal/mol)

reaction, barrier (kcal/mol)
CS(=O)(=O)/C=C(/O)CCN >> CS(=O)([O-])=C/C(O)=C\C[NH3+]  50.9
CS/C=C(\O)CCC#N >> C.N#CCCC(=O)C=S  63.8
CS/C=C(\O)CCC#N >> CSC1C(=N)CCC1=O  65.5
CS/C=C(\O)CCC#N >> CS/C=C1/CCC(=N)O1  67.3
CS/C=C(\O)CCC#N >> CSC[C@@]1(O)C[C@@H]1C#N  76.2
CS/C=C(\O)CCC#N >> CSC=C=CCC#N.O  87.2
C/C(O)=C\[Si](C)(C)C >> CC(=O)C[Si](C)(C)C  55.5
C/C(O)=C\[Si](C)(C)C >> CC#C[Si](C)(C)C.O  76.7
C/C(O)=C\[Si](C)(C)C >> C.C[Si](C)(C)C=C=O  88.9
C=C/C=C(\O)COC(F)(F)F >> C/C=C\C(=O)COC(F)(F)F  27.2